Isomers, calculated energies in kJ/mol (gas phase, no zero-point energy; best shapes found; from a machine-learned potential, ±3 kJ/mol)

C=C(C)/C(=N/OC)C(C)=O < CON1CC(C)=C1C(C)=O < C=C1CN(OC)/C1=C(\C)O
0, 79, 128

C[SiH2]C1(N)C=CCN1N < C=CCN(N)C(=N)[SiH2]C < C[SiH2]C(=N)/C=C\CNN
0, 6, 47

C=C/C(=C\C(=O)Cl)[SiH](C)O < C[Si@H](O)[C@]12C[C@H]1[C@H]2C(=O)Cl < C[Si@H](O)C1=C[C@H]1/C=C(\O)Cl < C[Si@H](O)[C@]12C[C@H]1/C2=C(/O)Cl < C[SiH](O)C1(/C=C(\O)Cl)C=C1
0, 86, 183, 200, 223

O=C(F)N/C=N\O < N/C=N\OC(=O)F < OC1(F)NC=NO1
0, 25, 39